Calculated reactions, lowest barriers found (gas phase, no zero-point energy; products apart, ions in contact; from a machine-learned potential, ±0.03 eV)

# C=CCC(F)SC(N)N

| product | reaction energy (eV) | barrier (eV) | kind |
|---|---|---|---|
| C=CCC(F)[S-].NC=[NH2+] | 0.53 | 1.42 | dissociation |
| C=C/C=C/SC(N)N.F | 0.31 | 2.25 | loss of hydrogen fluoride |
| C=CCC(F)S.N=CN | 0.39 | 2.55 |  |
| C=CCC(F)SC=N.N | 0.53 | 2.63 | loss of ammonia |
| N[C@H]1NCCC[C@H](F)S1 | -0.41 | 2.88 |  |
| C=C/C=C/F.NC(N)S | 0.91 | 3.21 |  |
| C[C@H]1C[C@@H](F)SC1(N)N | -1.06 | 3.51 |  |